Computed reactions, easiest found (gas phase, electronic energies; products apart, ions in contact; closed-shell steps only; machine-learned potential)

reactant: O=C1N[C@H](c2ccc(F)cc2)[C@H]1F
product: F/C=C/c1ccc(F)cc1.N=C=O
barrier: 207 ± 4 kJ/mol
reaction energy: 26 ± 4 kJ/mol

reactant: O=C1N[C@H](c2ccc(F)cc2)[C@H]1F
product: OC1=N[C@H](c2ccc(F)cc2)[C@H]1F
barrier: 266 ± 4 kJ/mol
reaction energy: 59 ± 4 kJ/mol

reactant: O=C1N[C@H](c2ccc(F)cc2)[C@H]1F
product: NC(C(F)=C=O)c1ccc(F)cc1
barrier: 350 ± 4 kJ/mol
reaction energy: 112 ± 4 kJ/mol

reactant: O=C1N[C@H](c2ccc(F)cc2)[C@H]1F
product: O=CN1[C@H](F)[C@H]1c1ccc(F)cc1
barrier: 403 ± 9 kJ/mol
reaction energy: 73 ± 4 kJ/mol

reactant: O=C1N[C@H](c2ccc(F)cc2)[C@H]1F
product: N#COC1(/C=C/F)C=CC(F)=CC1
barrier: 580 ± 4 kJ/mol
reaction energy: 212 ± 4 kJ/mol

---

reactant: C[C@H]1O[C@](F)(Cl)[C@H]1O
product: CC(C=O)O[C]Cl.F
barrier: 199 ± 2 kJ/mol
reaction energy: 205 ± 2 kJ/mol

reactant: C[C@H]1O[C@](F)(Cl)[C@H]1O
product: CCOC(F)(Cl)C=O
barrier: 363 ± 2 kJ/mol
reaction energy: -5 ± 2 kJ/mol

---

reactant: CC(=N)OC(Br)C(S)S
product: C[C@]1(N)O[C@H](Br)[C@H](S)S1
barrier: 115 ± 3 kJ/mol
reaction energy: -19 ± 3 kJ/mol

reactant: CC(=N)OC(Br)C(S)S
product: CC(=[NH2+])OC=C(S)S.[Br-]
barrier: 164 ± 3 kJ/mol
reaction energy: 28 ± 3 kJ/mol

reactant: CC(=N)OC(Br)C(S)S
product: Br.CC(=N)OC=C(S)S
barrier: 184 ± 3 kJ/mol
reaction energy: 72 ± 3 kJ/mol

reactant: CC(=N)OC(Br)C(S)S
product: CC(=N)OC(Br)C=S.S
barrier: 195 ± 3 kJ/mol
reaction energy: 88 ± 3 kJ/mol

---

reactant: Nc1ccc([C@H]2NC(=O)[C@@H]2[C@@H]2CO2)cc1
product: Nc1ccc([C@H]2NC(=O)[C@@H]2CC=O)cc1
barrier: 256 ± 9 kJ/mol
reaction energy: -92 ± 4 kJ/mol

---

reactant: NCC1CC(=O)N1
product: C=CCN.N=C=O
barrier: 208 ± 2 kJ/mol
reaction energy: 54 ± 2 kJ/mol

reactant: NCC1CC(=O)N1
product: C=C=O.N=CCN
barrier: 230 ± 2 kJ/mol
reaction energy: 145 ± 2 kJ/mol

reactant: NCC1CC(=O)N1
product: C=C([O-])/[NH+]=C\CN
barrier: 232 ± 2 kJ/mol
reaction energy: 156 ± 2 kJ/mol

reactant: NCC1CC(=O)N1
product: NCC1CC(O)=N1
barrier: 265 ± 2 kJ/mol
reaction energy: 63 ± 2 kJ/mol

reactant: NCC1CC(=O)N1
product: CC1CNC(=O)N1
barrier: 291 ± 2 kJ/mol
reaction energy: -111 ± 2 kJ/mol

reactant: NCC1CC(=O)N1
product: O[C@]12C[C@H](CN1)N2
barrier: 313 ± 2 kJ/mol
reaction energy: 98 ± 2 kJ/mol

reactant: NCC1CC(=O)N1
product: NCC(N)C=C=O
barrier: 344 ± 2 kJ/mol
reaction energy: 67 ± 2 kJ/mol

reactant: NCC1CC(=O)N1
product: NCC1C=C(O)N1
barrier: 370 ± 2 kJ/mol
reaction energy: 131 ± 2 kJ/mol

reactant: NCC1CC(=O)N1
product: NCC1CN1C=O
barrier: 411 ± 9 kJ/mol
reaction energy: 93 ± 2 kJ/mol

reactant: NCC1CC(=O)N1
product: CC(CN)N=C=O
barrier: 411 ± 2 kJ/mol
reaction energy: -38 ± 2 kJ/mol

reactant: NCC1CC(=O)N1
product: C=N.O=C1CCN1
barrier: 458 ± 2 kJ/mol
reaction energy: 106 ± 2 kJ/mol

---

reactant: COC(=N)C(N)CO
product: C=O.CO/C(N)=C/N
barrier: 173 ± 2 kJ/mol
reaction energy: 137 ± 2 kJ/mol

reactant: COC(=N)C(N)CO
product: CO.N#CC(N)CO
barrier: 280 ± 2 kJ/mol
reaction energy: 61 ± 2 kJ/mol

reactant: COC(=N)C(N)CO
product: CO.N=C=C(N)CO
barrier: 367 ± 2 kJ/mol
reaction energy: 183 ± 2 kJ/mol

reactant: COC(=N)C(N)CO
product: C=O.COC(=N)CN
barrier: 383 ± 2 kJ/mol
reaction energy: 90 ± 2 kJ/mol

reactant: COC(=N)C(N)CO
product: CO/C=N\C(N)CO
barrier: 405 ± 9 kJ/mol
reaction energy: 51 ± 2 kJ/mol

reactant: COC(=N)C(N)CO
product: COC=N.N=CCO
barrier: 440 ± 2 kJ/mol
reaction energy: 96 ± 2 kJ/mol

reactant: COC(=N)C(N)CO
product: CO.COC(=N)C=N
barrier: 460 ± 2 kJ/mol
reaction energy: 101 ± 2 kJ/mol

---

reactant: O=CC1CNC1=O
product: O=C=NC/C=C\O
barrier: 199 ± 2 kJ/mol
reaction energy: -3 ± 2 kJ/mol

reactant: O=CC1CNC1=O
product: C=[NH+]C(=O)/C=C\[O-]
barrier: 201 ± 2 kJ/mol
reaction energy: 56 ± 2 kJ/mol

reactant: O=CC1CNC1=O
product: O=CC1CN=C1O
barrier: 274 ± 2 kJ/mol
reaction energy: 71 ± 2 kJ/mol

reactant: O=CC1CNC1=O
product: O=C1NC/C1=C/O
barrier: 276 ± 2 kJ/mol
reaction energy: 24 ± 2 kJ/mol

reactant: O=CC1CNC1=O
product: O=CC1=C(O)NC1
barrier: 335 ± 2 kJ/mol
reaction energy: 82 ± 2 kJ/mol

---

reactant: C=C(C)C1CC(=O)N1
product: C=CC(=C)C.N=C=O
barrier: 192 ± 2 kJ/mol
reaction energy: 34 ± 2 kJ/mol

reactant: C=C(C)C1CC(=O)N1
product: C=C(C)C=N.C=C=O
barrier: 207 ± 3 kJ/mol
reaction energy: 129 ± 2 kJ/mol

reactant: C=C(C)C1CC(=O)N1
product: C=C1NC=C(C)CO1
barrier: 256 ± 2 kJ/mol
reaction energy: 50 ± 2 kJ/mol

reactant: C=C(C)C1CC(=O)N1
product: C=C(C)C1CC(O)=N1
barrier: 265 ± 2 kJ/mol
reaction energy: 65 ± 2 kJ/mol

reactant: C=C(C)C1CC(=O)N1
product: CC1(C)C2CC(=O)N21
barrier: 300 ± 2 kJ/mol
reaction energy: 83 ± 2 kJ/mol

reactant: C=C(C)C1CC(=O)N1
product: C=C(C)C(N)C=C=O
barrier: 345 ± 2 kJ/mol
reaction energy: 73 ± 2 kJ/mol

reactant: C=C(C)C1CC(=O)N1
product: C=C(C)C(C)N=C=O
barrier: 417 ± 2 kJ/mol
reaction energy: -31 ± 2 kJ/mol

---

reactant: N[C@H]1NC(=O)[C@H]1C(F)(F)F
product: N/C=C\C(F)(F)F.N=C=O
barrier: 136 ± 3 kJ/mol
reaction energy: 28 ± 3 kJ/mol

reactant: N[C@H]1NC(=O)[C@H]1C(F)(F)F
product: N=CN.O=C=CC(F)(F)F
barrier: 189 ± 3 kJ/mol
reaction energy: 114 ± 3 kJ/mol

reactant: N[C@H]1NC(=O)[C@H]1C(F)(F)F
product: N[C@H]1N=C(O)[C@H]1C(F)(F)F
barrier: 267 ± 3 kJ/mol
reaction energy: 64 ± 3 kJ/mol

---

reactant: CCO[C@]1(C)S[C@@H]1C
product: CCOC(C)C(C)=S
barrier: 193 ± 2 kJ/mol
reaction energy: 19 ± 2 kJ/mol

reactant: CCO[C@]1(C)S[C@@H]1C
product: CCO/C(C)=C(\C)S
barrier: 197 ± 2 kJ/mol
reaction energy: 18 ± 2 kJ/mol

reactant: CCO[C@]1(C)S[C@@H]1C
product: C=CC(C)(S)OCC
barrier: 250 ± 2 kJ/mol
reaction energy: 31 ± 2 kJ/mol

---

reactant: COC[C@H]1NC(=O)[C@@H]1CCl
product: COC/C=C/CCl.N=C=O
barrier: 228 ± 3 kJ/mol
reaction energy: 56 ± 3 kJ/mol

reactant: COC[C@H]1NC(=O)[C@@H]1CCl
product: COC[C@H]1N=C(O)[C@@H]1CCl
barrier: 279 ± 3 kJ/mol
reaction energy: 70 ± 3 kJ/mol

reactant: COC[C@H]1NC(=O)[C@@H]1CCl
product: COCC(N)C(=C=O)CCl
barrier: 334 ± 3 kJ/mol
reaction energy: 70 ± 3 kJ/mol

reactant: COC[C@H]1NC(=O)[C@@H]1CCl
product: COC[C@@H]1[C@@H](CCl)N1C=O
barrier: 412 ± 9 kJ/mol
reaction energy: 97 ± 3 kJ/mol

reactant: COC[C@H]1NC(=O)[C@@H]1CCl
product: N[C@@H]1COCC(=O)[C@@H]1CCl
barrier: 422 ± 3 kJ/mol
reaction energy: -28 ± 3 kJ/mol

---

reactant: CSC1(F)CPCC1=C=O
product: C=S.O=CC1=C(F)CPC1
barrier: 199 ± 3 kJ/mol
reaction energy: 96 ± 3 kJ/mol

reactant: CSC1(F)CPCC1=C=O
product: CSC1=CPCC1=C=O.F
barrier: 206 ± 3 kJ/mol
reaction energy: 42 ± 3 kJ/mol

reactant: CSC1(F)CPCC1=C=O
product: CS.O=C=C1CPC=C1F
barrier: 272 ± 9 kJ/mol
reaction energy: 96 ± 3 kJ/mol

reactant: CSC1(F)CPCC1=C=O
product: CS[C@]1(F)CP2C[C@]21C=O
barrier: 279 ± 9 kJ/mol
reaction energy: 22 ± 3 kJ/mol

reactant: CSC1(F)CPCC1=C=O
product: CS[C@]1(F)CP2C[C@@]21C=O
barrier: 283 ± 9 kJ/mol
reaction energy: 23 ± 3 kJ/mol

reactant: CSC1(F)CPCC1=C=O
product: C=PC/C([C-]=O)=C(\F)[SH+]C
barrier: 385 ± 3 kJ/mol
reaction energy: 352 ± 3 kJ/mol

reactant: CSC1(F)CPCC1=C=O
product: CC1(F)CPCC(=C=O)S1
barrier: 395 ± 3 kJ/mol
reaction energy: -19 ± 3 kJ/mol